Computed reactions, easiest found (gas phase, no zero-point energy; relative to the pair in contact; machine-learned potential, ±0.5 kcal/mol)

{"reactant": "CC(=O)OP(=O)([O-])O.O", "reactions_kcal_mol": [{"product": "CC(=O)OP([O-])(O)(O)O", "reaction_energy": 36.0, "barrier": 46.6, "type": "addition"}]}

* * *

{"reactant": "O.[C-]#Cc1ccc(OC)cc1", "reactions_kcal_mol": [{"product": "COc1ccc(/[C-]=C\\O)cc1", "reaction_energy": 2.3, "barrier": 29.7, "type": "addition"}]}